Loss of hydrogen, calculated (gas phase, no zero-point energy; products apart, ions in contact; closed-shell steps only; machine-learned potential, ±0.02 eV)

barrier, reaction energy in eV
C=C(C)BO → C=C(C)B=O.[H][H]: 2.60, 0.73
O/C=C1/COCN1 → O=CC1=NCOC1.[H][H]: 3.01, 0.85
OC/N=C(\F)Br → O=C/N=C(\F)Br.[H][H]: 4.04, 0.96
C/C(=C/N)CP → C=C(C=N)CP.[H][H]: 4.43, 1.38
COC(O)ON(C)C → COC(=O)ON(C)C.[H][H]: 3.86, 0.42
CC([O-])C(F)(F)F → C=C([O-])C(F)(F)F.[H][H]: 2.32, 0.64